Calculated reaction energies (electronic energies, gas phase; products apart; closed-shell steps only; machine-learned potential, ±2 kJ/mol)

reactant: C=C(OCC)[N:1]([OH:2])[PH2:3]
product: C=C(OCC)[N:1]=[PH:3].[OH2:2]
bonds: broken N1-O2, P3-H4; formed O2-H4
reaction energy: -94 kJ/mol

reactant: CCOC(N(O)[PH2:2])=[CH2:1]
product: CCO/C(=[N+](/O)[PH-:2])[CH3:1]
bonds: broken P2-H3; formed C1-H3
reaction energy: 42 kJ/mol

reactant: C[CH2:3][O:2]C(N(O)P)=[CH2:1]
product: C[CH2:3][CH2:1]C(N(O)P)=[O:2]
bonds: broken O2-C3; formed C1-C3
reaction energy: -147 kJ/mol

reactant: C=C(N(O)P)[O:1][CH2:2][CH3:3]
product: C=C(N(O)P)[OH:1].[CH2:2]=[CH2:3]
bonds: broken O1-C2, C3-H4; formed O1-H4
reaction energy: 78 kJ/mol

* * *

reactant: CC/C(=N/C=[NH:2])[CH2:1]NN
product: CCC(/N=C\[NH2:2])=[CH:1]/NN
bonds: broken C1-H3; formed N2-H3
reaction energy: -24 kJ/mol

* * *

reactant: C[C:1]1([F:2])C=CO[CH2:3]1
product: C[c:1]1cco[cH:3]1.[FH:2]
bonds: broken C1-F2, C3-H4; formed F2-H4
reaction energy: -7 kJ/mol

reactant: C1=C[C:2]([CH3:1])([F:3])CO1
product: C1=C[C:2](=[CH2:1])CO1.[FH:3]
bonds: broken C1-H4, C2-F3; formed F3-H4
reaction energy: 59 kJ/mol

reactant: C[C:1]1([F:2])C=[CH:3]OC1
product: C[C:1]1=C[CH:3]([F:2])OC1
bonds: broken C1-F2; formed F2-C3
reaction energy: -15 kJ/mol

reactant: CC1(F)[CH:1]=C[O:2][CH2:3]1
product: C[C@@]1(F)[C@H:1](C=[O:2])[CH2:3]1
bonds: broken O2-C3; formed C1-C3
reaction energy: 41 kJ/mol

reactant: F[C:2]1([CH3:1])C=C[O:3][CH2:4]1
product: F/[C:2](=C/C=[O:3])[CH2:4][CH3:1]
bonds: broken C1-C2, O3-C4; formed C1-C4
reaction energy: 3 kJ/mol

reactant: CC1(F)[CH:1]=[CH:2]O[CH2:3]1
product: C[C@]1(F)[C@H:1]2[CH2:2]O[C@@H:3]12
bonds: broken C3-H4; formed C1-C3, C2-H4
reaction energy: 164 kJ/mol

* * *

reactant: NC/C(N)=[N:3]/[CH2:2][NH2:1]
product: NCC(N)=[NH:3].[NH:1]=[CH2:2]
bonds: broken N1-H4, C2-N3; formed N3-H4
reaction energy: 81 kJ/mol

reactant: NC/[N:1]=C(\N)[CH2:2]N
product: NC[NH:1]/C(N)=[CH:2]/N
bonds: broken C2-H3; formed N1-H3
reaction energy: 36 kJ/mol

reactant: NC/[C:3](N)=N/[CH2:2][NH2:1]
product: NC[C:3](N)(N=[CH2:2])[NH2:1]
bonds: broken N1-C2; formed N1-C3
reaction energy: 39 kJ/mol

reactant: NC/N=C(\[NH2:1])[CH2:2]N
product: NC[N-]/C([NH3+:1])=[CH:2]/N
bonds: broken C2-H3; formed N1-H3
reaction energy: 195 kJ/mol

reactant: NC/N=[C:1](\[NH2:2])[CH2:3]N
product: NCN=[C:1]=[NH:2].N[CH3:3]
bonds: broken C1-C3, N2-H4; formed C3-H4
reaction energy: 107 kJ/mol